Loss of ethylene, calculated (gas phase, electronic energies; closed-shell steps only; from a machine-learned potential)

barrier in kJ/mol
CCOC(S)CC>>C=C.CCC(O)S  302 ± 2
C#CC(CC)C(=O)SC>>C=C.C=C=CC(=O)SC  236 ± 3
CCC(C)(C=N)C(N)=C=N>>C/C(C=N)=C(/N)C=N.C=C  209 ± 3
C=CC1CC(=O)C(=S)N1>>C=C.O=C1CC=NC1=S  429 ± 3
C=CC(C)(S)OC>>C=C.COC(C)=S  240 ± 9
OBCCO>>C=C.OBO  130 ± 2
N#CCBCCCl>>C=C.N#CCBCl  63 ± 2